Isomers by computed energy, kcal/mol (gas phase, no zero-point energy; best shapes found; ±0.6 kcal/mol)

| isomer | energy |
|---|---|
| C=CCSC(=O)CN | 0.0 |
| S=C1CNCCCO1 | 5.7 |
| C=CCOC(=S)CN | 13.7 |

---

| isomer | energy |
|---|---|
| OCOC1=[S+][B-]12C(=S)SC2S | 0.0 |
| OCOC(=S)B1SC1SC=S | 0.5 |
| OCOC(=S)[B-]1(C#[S+])SC1S | 5.0 |
| OCOC1=[S+][BH-]1C(=S)/[S+]=C\[S-] | 13.3 |

---

| isomer | energy |
|---|---|
| CCN1OSO/C1=C/CS | 0.0 |
| CCNOSOC#CCS | 35.3 |
| CC[NH+]([O-])SOC#CCS | 55.4 |

---

| isomer | energy |
|---|---|
| CC1=PC(C)CC1=O | 0.0 |
| CC1=C(O)CC2CP12 | 13.0 |
| CC(=C=O)P1CC1C | 24.8 |
| C/C=C/P=C(/C)C=O | 25.9 |
| C=C(C)/P=C(/C)C=O | 28.9 |
| C=CCPC(C)=C=O | 29.6 |
| C=CC/P=C(\C)C=O | 29.8 |

---

| isomer | energy |
|---|---|
| CS(=O)(=O)N(C=O)C(=O)O | 0.0 |
| CS(=O)(=NC=O)OC(=O)O | 30.0 |
| C=S1(=O)OC(O)N1C(=O)O | 56.9 |

---

| isomer | energy |
|---|---|
| CN(CCl)C(=O)O | 0.0 |
| CO/C(O)=N/CCl | 24.5 |
| C/N=C(\O)OCCl | 26.5 |
| C=[N+](C)C([O-])(O)Cl | 40.1 |
| OC1(O)CN1CCl | 45.6 |
| CN1C(Cl)C1(O)O | 46.1 |